Lowest calculated barriers found (electronic energies, gas phase; reactants and products apart; closed-shell steps only; from a machine-learned potential)

{"reactant": "CO[C@@H](SN)[C@](C)(N)Cl", "reactions_kj_mol": [{"product": "COC(SN)C(C)=N.Cl", "barrier": 84, "reaction_energy": 62, "error": 3, "type": "loss of hydrogen chloride"}, {"product": "COC(=S)C(C)(N)Cl.N", "barrier": 239, "reaction_energy": -28, "error": 3, "type": "loss of ammonia"}, {"product": "CC(N)(Cl)C=O.CSN", "barrier": 296, "reaction_energy": 18, "error": 3}, {"product": "C=C(N)C(OC)SN.Cl", "barrier": 318, "reaction_energy": 67, "error": 3, "type": "loss of hydrogen chloride"}]}

{"reactant": "CN1N2CC12F", "reactions_kj_mol": [{"product": "C=N/C(F)=N/C", "barrier": 69, "reaction_energy": -242, "error": 2}, {"product": "C=NC1(F)CN1", "barrier": 258, "reaction_energy": -181, "error": 2}, {"product": "CN(F)C1=NC1", "barrier": 259, "reaction_energy": 53, "error": 9}, {"product": "C/N=C1/CN1F", "barrier": 262, "reaction_energy": 60, "error": 9}, {"product": "C[NH+]1N2[CH-]C21F", "barrier": 271, "reaction_energy": 229, "error": 2, "type": "hydrogen shift"}]}

{"reactant": "O=Cc1ocnc1CBr", "reactions_kj_mol": [{"product": "O/C=c1/ocn/c1=C/Br", "barrier": 184, "reaction_energy": 87, "error": 3, "type": "[1,5] hydrogen shift"}, {"product": "O=Cc1o[c-][nH+]c1CBr", "barrier": 333, "reaction_energy": 129, "error": 3, "type": "[1,2] hydrogen shift"}, {"product": "O=C=C/C(CBr)=N\\C=O", "barrier": 348, "reaction_energy": 60, "error": 3}, {"product": "O=C=C1OCN=C1CBr", "barrier": 348, "reaction_energy": 126, "error": 3, "type": "[1,5] hydrogen shift"}, {"product": "C#N.O=C=C(C=O)CBr", "barrier": 394, "reaction_energy": 122, "error": 3, "type": "loss of hydrogen cyanide"}, {"product": "O=C=C1OC=NC1CBr", "barrier": 402, "reaction_energy": 118, "error": 3, "type": "[1,3] hydrogen shift"}, {"product": "N=C=O.O=CC#CCBr", "barrier": 486, "reaction_energy": 164, "error": 3, "type": "loss of isocyanic acid"}, {"product": "O/C=C1\\O[C]N=C1CBr", "barrier": 507, "reaction_energy": 240, "error": 3, "type": "hydrogen shift"}]}

{"reactant": "C=C(OC)SC(O)SC", "reactions_kj_mol": [{"product": "COC(C)=S.CSC=O", "barrier": 117, "reaction_energy": -43, "error": 3}, {"product": "C=C(S)OC.CSC=O", "barrier": 163, "reaction_energy": 32, "error": 3}, {"product": "CCC(=O)SC(O)SC", "barrier": 301, "reaction_energy": -115, "error": 3, "type": "[1,3] shift of a group"}, {"product": "CCC(=S)OC.OC=S", "barrier": 349, "reaction_energy": -30, "error": 3}]}

{"reactant": "NC1(Cl)CCC1=O", "reactions_kj_mol": [{"product": "Cl.N=C1CCC1=O", "barrier": 134, "reaction_energy": 73, "error": 2, "type": "loss of hydrogen chloride"}, {"product": "NC1(C(=O)Cl)CC1", "barrier": 139, "reaction_energy": -8, "error": 2}, {"product": "Cl.NC1=CCC1=O", "barrier": 153, "reaction_energy": 68, "error": 2, "type": "loss of hydrogen chloride"}, {"product": "C=C(N)Cl.C=C=O", "barrier": 240, "reaction_energy": 102, "error": 2, "type": "retro-[2+2] cycloaddition"}, {"product": "NC1(Cl)CC=C1O", "barrier": 355, "reaction_energy": 57, "error": 2}]}

{"reactant": "CC/C(C)=C(/N)CC1OC1=S", "reactions_kj_mol": [{"product": "CC/C(C)=C(/N)CC1SC1=O", "barrier": 78, "reaction_energy": -70, "error": 3, "type": "[1,3] shift of a group"}]}

{"reactant": "CC1=NC[C@@H](C)[C@]1(C)C#N", "reactions_kj_mol": [{"product": "CC1=[NH+][CH-][C@@H](C)[C@]1(C)C#N", "barrier": 322, "reaction_energy": 166, "error": 3, "type": "[1,2] hydrogen shift"}, {"product": "C=CCN/C(C)=C(/C)C#N", "barrier": 361, "reaction_energy": 93, "error": 9}, {"product": "CC/C=N\\C(C)=C(/C)C#N", "barrier": 423, "reaction_energy": 67, "error": 3}]}

{"reactant": "C[C@@]12C[C@@H]1NN2CF", "reactions_kj_mol": [{"product": "C/C(CC=N)=N\\CF", "barrier": 164, "reaction_energy": -192, "error": 9}]}

{"reactant": "CCO/N=C(N)\\C(C)=C\\OC", "reactions_kj_mol": [{"product": "CCONC(=N)/C(C)=C/OC", "barrier": 197, "reaction_energy": 21, "error": 3, "type": "[1,3] hydrogen shift"}, {"product": "CCC(OC)/C(C)=C(/N)N=O", "barrier": 266, "reaction_energy": 23, "error": 3, "type": "[1,5] shift of a group"}, {"product": "CC[O+]1N=C([NH-])[C@@H](C)[C@H]1OC", "barrier": 315, "reaction_energy": 151, "error": 3}, {"product": "CO[C@H]1[C@H](C)C(N)=NO[C@@H]1C", "barrier": 402, "reaction_energy": -64, "error": 3}]}

{"reactant": "C/C(=C/O)C(S)C=O", "reactions_kj_mol": [{"product": "C[C@@]1(C=O)[C@H](O)[C@@H]1S", "barrier": 89, "reaction_energy": 36, "error": 2}, {"product": "C/C(C=O)=C/C=O.S", "barrier": 152, "reaction_energy": 45, "error": 3, "type": "loss of hydrogen sulfide"}, {"product": "CC1=CO[C@@H](O)[C@@H]1S", "barrier": 160, "reaction_energy": -32, "error": 3}, {"product": "C/C(=C/O)[C@@H]1S[C@@H]1O", "barrier": 167, "reaction_energy": 17, "error": 2}, {"product": "CC(=C/O)/C(S)=C\\O", "barrier": 292, "reaction_energy": 6, "error": 2, "type": "[1,3] hydrogen shift"}]}

{"reactant": "C=CC(C=C)=CC#CN(C)O", "reactions_kj_mol": [{"product": "C=CC1=CCC(N(C)O)=C=C1", "barrier": 134, "reaction_energy": -9, "error": 3, "type": "ring closure (ring of 6)"}, {"product": "C=C=C(C=C)C=C=CN(C)O", "barrier": 216, "reaction_energy": 43, "error": 3, "type": "[1,5] hydrogen shift"}, {"product": "C=CC1C=C=C(N(C)O)C1=C", "barrier": 307, "reaction_energy": 64, "error": 9}]}

{"reactant": "COC(=O)Br.O=C=C(O)C=O", "reactions_kj_mol": [{"product": "COC(O)(Br)C(=O)C(=O)C=O", "barrier": 155, "reaction_energy": -20, "error": 3, "type": "addition"}, {"product": "O=C(Br)OCC(=O)/C(O)=C\\O", "barrier": 182, "reaction_energy": -117, "error": 3, "type": "addition"}]}